Isomers, calculated energies in kcal/mol (gas phase, electronic energies; best shapes found; ±0.7 kcal/mol)

isomer,energy
C/C=C1/SCSCN=C1C,0.0
C=C1NCSCS/C1=C/C,4.2
C=NC1(C)SCS/C1=C/C,5.7
C=C/C(SCS)=C(/C)N=C,20.3
C=NC1=C(SCS)C(C)C1,20.9
C=NC(=C)/C(=C\C)SCS,23.6

---

isomer,energy
C[C@H]1C[C@@H](C)C[C@H](N)C1,0.0
CC(C)CC(C)CC=N,18.2
CC(C)CC(C)/C=C\N,19.1